Lowest calculated barriers found (electronic energies, gas phase; relative to separate molecules; ±0.8 kcal/mol)

{"reactant": "O=C(F)CCF.O=P(O)(O)O", "reactions_kcal_mol": [{"product": "O=P(O)(O)OC(O)(F)CCF", "reaction_energy": -5.4, "barrier": 9.6, "type": "addition"}]}